Computed reactions and their energies (gas phase, electronic energies; products apart; closed-shell steps only; from a machine-learned potential, ±2 kJ/mol)

Reactant: CC[C@@H]1C(C)(C)C[C@@]1(C)O
Product: CCCC(C)(C)CC(C)=O
Reaction energy: -56 kJ/mol

---

Reactant: C=C/C(S)=C\C(C)C
Product: C/C=C(/S)C=C(C)C
Reaction energy: -19 kJ/mol

Reactant: C=C/C(S)=C\C(C)C
Product: CC(C)C1CC=C1S
Reaction energy: 26 kJ/mol

Reactant: C=C/C(S)=C\C(C)C
Product: C/C=C1\SC1C(C)C
Reaction energy: 6 kJ/mol

Reactant: C=C/C(S)=C\C(C)C
Product: C=CC(=S)CC(C)C
Reaction energy: -17 kJ/mol

Reactant: C=C/C(S)=C\C(C)C
Product: C/C=C\C(S)=C/CC
Reaction energy: -4 kJ/mol

Reactant: C=C/C(S)=C\C(C)C
Product: CC1CCC=C(S)C1
Reaction energy: -87 kJ/mol

---

Reactant: C#COC(C)(C=C)OCC
Product: CCO/C(C)=C\CC=C=O
Reaction energy: -145 kJ/mol

Reactant: C#COC(C)(C=C)OCC
Product: CCO/C(C)=C/CC=C=O
Reaction energy: -151 kJ/mol

Reactant: C#COC(C)(C=C)OCC
Product: C=C=O.C=CC(=C)OCC
Reaction energy: -69 kJ/mol

Reactant: C#COC(C)(C=C)OCC
Product: C=C=C(C)OCC.C=C=O
Reaction energy: -5 kJ/mol

Reactant: C#COC(C)(C=C)OCC
Product: C#CO/C(C)=C/C.CC=O
Reaction energy: 36 kJ/mol

Reactant: C#COC(C)(C=C)OCC
Product: C=CC1(C)O[C]CCCO1
Reaction energy: 54 kJ/mol

Reactant: C#COC(C)(C=C)OCC
Product: C#COC(C)=C=C.CCO
Reaction energy: 155 kJ/mol

---

Reactant: CCCSC(=O)O
Product: CCCS.O=C=O
Reaction energy: -12 kJ/mol

Reactant: CCCSC(=O)O
Product: C=CC.OC(O)=S
Reaction energy: 128 kJ/mol

Reactant: CCCSC(=O)O
Product: CC1CSC1(O)O
Reaction energy: 92 kJ/mol